Dissociation, calculated barrier and reaction energy (gas phase, electronic energies; products in contact; closed-shell steps only)

barrier, reaction energy in eV
O=C(NBr)NCCl → C=[NH+]C(=O)NBr.[Cl-]: 1.39 ± 0.02, 0.67 ± 0.02
C=C1CC1(Br)NC → C=C1C/C1=[NH+]\C.[Br-]: 1.15 ± 0.02, 0.60 ± 0.02
CO[C@@]1(Br)[C@H]2C[C@H]21 → C/[O+]=C1/[C@@H]2C[C@H]12.[Br-]: 1.14 ± 0.03, 1.03 ± 0.03
CNC(N)(Cl)CCO → CNC(=[NH2+])CCO.[Cl-]: 0.23 ± 0.02, -0.43 ± 0.02
CONCN → C=[NH2+].CO[NH-]: 2.89 ± 0.09, 2.79 ± 0.09
S=NOC1=C[C@H]2C[C@@H]12 → N#[S+].[O-]C1=C[C@H]2C[C@@H]12: 0.56 ± 0.09, -0.23 ± 0.09